Ring opening: 7 computed examples (gas phase, electronic energies)

(barrier, reaction energy; kcal/mol)
- COC(=O)OC1=COC1 → C=C(C=O)OC(=O)OC: 28.6 ± 0.4, -30.0 ± 0.4
- CCC1(SC)NC(C)=CO1 → CC/C(=[NH+]\C(C)=C/[O-])SC: 25.4 ± 0.7, 12.3 ± 0.8
- C=C=C(N)C1=NCC1 → C=C=C(N)C(=C)N=C: 36.4 ± 0.6, 1.8 ± 0.6
- O/C(Br)=C1\C=NC1 → C=NC=C=C(O)Br: 42.6 ± 0.5, 12.8 ± 0.5
- N#CC1=C(N=S)C1 → C=C(C#N)C#[N+][S-]: 9.3 ± 2.1, -45.9 ± 2.1
- CSN(C)C1(CF)C=CC1 → C=C/C=C(\CF)N(C)SC: 27.3 ± 0.7, -13.3 ± 0.7
- CNC1(C(C)C)C=CN1 → CN/C(=C\C=N)C(C)C: 20.4 ± 0.6, -27.4 ± 0.7